Calculated barriers (gas phase, electronic energies; relative to separate molecules; closed-shell steps only; machine-learned potential)

**CCC1CC(CBr)=C1C**
- C=C(CBr)/C(C)=C/CC: barrier 36.8 ± 0.6 kcal/mol
- C=C(CBr)/C(C)=C\CC: barrier 40.9 ± 0.6 kcal/mol
- Br.C=C1CC(CC)=C1C: barrier 44.6 ± 0.6 kcal/mol


**C=CN1CO1.FC1C=CN1**
- F[C@@H]1N[C@@H]2OCN=CC[C@H]12: barrier 18.1 ± 2.1 kcal/mol
- F[C@@H]1N[C@H]2OCN=CC[C@@H]12: barrier 22.8 ± 2.1 kcal/mol
- C[C@@H]([C@H]1C=N[C@H]1F)N1CO1: barrier 30.1 ± 0.7 kcal/mol
- C[C@@H]([C@@H]1C=N[C@H]1F)N1CO1: barrier 31.7 ± 0.7 kcal/mol


**C=C1CSCP1CO**
- C=O.CC1=PCSC1: barrier 36.3 ± 0.6 kcal/mol
- C=C1CSCP1.C=O: barrier 53.0 ± 0.6 kcal/mol
- C[C@@]12CSCP1[C@@H]2O: barrier 62.2 ± 0.6 kcal/mol
- CC12CSCP1CO2: barrier 64.6 ± 0.6 kcal/mol
- C=C1CSCP1(=C)O: barrier 68.1 ± 0.6 kcal/mol
- C=C(C)P(C=S)CO: barrier 74.7 ± 0.6 kcal/mol
- C1SCP2CC12.C=O: barrier 81.2 ± 2.1 kcal/mol


**ClC1CC=NS1**
- Cl.c1cnsc1: barrier 37.3 ± 0.5 kcal/mol
- ClC1C[C]NS1: barrier 75.3 ± 0.4 kcal/mol


**CC(N)CO.N=C1ONCS1**
- CC(N)COC(=N)SCNO: barrier 59.5 ± 0.8 kcal/mol


**CC1SC1(C)C.O=CSC=S**
- CC(SC=S)C(C)(C)SC=O: barrier 56.5 ± 2.1 kcal/mol
- C[C@@H]1S[C@@]1(C)C[C@@H](O)SC=S: barrier 83.7 ± 2.2 kcal/mol


**CC1=C=C(F)COC1=O**
- C=C(F)C#CC.O=C=O: barrier 25.6 ± 0.6 kcal/mol
- C=O.CC(=C=O)C#CF: barrier 52.7 ± 0.7 kcal/mol
- CC#C/C(F)=C\OC=O: barrier 73.0 ± 0.7 kcal/mol


**C=N[C@@]1(CC)C[C@@H]1Br**
- C=CC(Br)(CC)N=C: barrier 37.8 ± 0.6 kcal/mol


**C=C(C)SCNO**
- C=NO.CC(C)=S: barrier 32.0 ± 0.5 kcal/mol
- CC1(C)ONCS1: barrier 45.2 ± 0.5 kcal/mol
- C=C(C)S.C=NO: barrier 54.2 ± 0.5 kcal/mol
- C=C(C)SC=N.O: barrier 60.0 ± 0.5 kcal/mol
- C=N.CC(=S)CO: barrier 65.4 ± 2.1 kcal/mol


**C1=CC2=C(CC2)O1.F/C(S)=C(\S)Br**
- FC(=S)[C@@](S)(Br)[C@@]12C=CO[C@@H]1CC2: barrier 8.0 ± 0.9 kcal/mol
- F[C@@](S)(C(=S)Br)[C@]12C=CO[C@H]1CC2: barrier 9.6 ± 0.9 kcal/mol
- FC(=S)[C@@](S)(Br)[C@@]12CC[C@@H]1C=CO2: barrier 12.0 ± 1.0 kcal/mol
- F[C@@](S)(C(=S)Br)[C@]12CC[C@H]1C=CO2: barrier 12.4 ± 0.9 kcal/mol
- FC(=S)[C@@](S)(Br)[C@H]1COC2=C1CC2: barrier 13.7 ± 0.9 kcal/mol
- F/C(S)=C(/Br)SC12CCC1=CCO2: barrier 16.7 ± 0.9 kcal/mol
- F[C@@]1(S)[C@@H]2C=C3CC[C@]3(O2)[C@]1(S)Br: barrier 18.2 ± 0.9 kcal/mol
- F[C@@](S)(C(=S)Br)[C@@H]1CC2=C(CC2)O1: barrier 22.2 ± 0.9 kcal/mol


**CN(C)[C@@]1(F)NP[C@@H]1O**
- CN(C)/C(F)=C/O.N=P: barrier 40.9 ± 0.7 kcal/mol
- CN(C)PC(O)C(=N)F: barrier 52.0 ± 0.6 kcal/mol
- CN(C)C(=N)F.OC=P: barrier 54.8 ± 0.6 kcal/mol
- CN(C)C1(F)C=PN1.O: barrier 61.1 ± 0.7 kcal/mol
- CNC.OC1=[PH]2NC12F: barrier 68.7 ± 0.7 kcal/mol


**C[C@@H]1CSC[C@H](CO)O1**
- C=CCSCC(O)CO: barrier 71.4 ± 0.6 kcal/mol
- CC(O)CS/C=C/CO: barrier 76.0 ± 0.6 kcal/mol
- C=C1CSCC(C)O1.O: barrier 77.9 ± 0.6 kcal/mol
- C/C=C/SCC(O)CO: barrier 81.6 ± 0.6 kcal/mol
- C=C(CO)OC(C)CS: barrier 82.7 ± 2.1 kcal/mol
- CC[C@@H]1O[C@@H](CO)CS1: barrier 106.7 ± 0.6 kcal/mol
- C=O.CC1CSCCO1: barrier 108.2 ± 0.6 kcal/mol